Isomers, calculated energies in kcal/mol (gas phase, no zero-point energy; best shapes found; machine-learned potential, ±0.6 kcal/mol)

C=C[SiH](S)C(=C)COC  0.0
C=C(COC)[Si@@H]1S[C@H]1C  3.6
C=C[Si@@H]1S[C@]1(C)COC  4.1

CC[C@@H]1C=N[C@](C)(F)N1  0.0
CCC(C=N)/N=C(/C)F  10.7
CCC(C=N)/N=C(\C)F  13.1
[C-]#[N+]C(C)(F)NCCC  23.9
C=C(F)/N=C\C(N)CC  26.9

CC/C=C/C(=S)C(C)OC  0.0
CC/C=C/C(S)=C(/C)OC  2.1
CC[C@@H]1C=C([C@H](C)OC)S1  3.3
COC(C)/C(S)=C/C1CC1  11.2

C=C(C#N)C(C)=O  0.0
C=C(C)C(=O)C#N  4.9
C[C@@]12C[C@@]1(C#N)O2  58.2

C#CCC(=O)OOC(C)=O  0.0
C#C/C=C(/O)OOC(C)=O  22.0
C#CCC1(O)OOC(=C)O1  27.8

C[C@@H]1C[C@H](N)CC1=C=S  0.0
C=C(C=S)C(C)/C=C/N  10.2
C=C(C=S)C(C)CC=N  10.5
CC(=C=S)C(C)CC=N  11.5
CC(C)C(=C=S)CC=N  11.7
N[C@@H]1CC2=C(S)C[C@@H]2C1  15.9
C=CCC(N)CC=C=S  19.4
C=CCC(N)CC#CS  31.4

C/C=C1\CCNS1  0.0
CCC(=S)CC=N  1.8
C=NSC(=C)CC  14.1
CCC12CCN1S2  23.4

C/C=C(\S[SiH](C)C)C(C)[SiH3]  0.0
C[SiH2]CSC1[C@@H](C)[SiH2][C@@H]1C  24.1
C/C=C(\SC[SiH2]C)C(C)[SiH3]  28.7
CC[C@@]1(SC[SiH2]C)[SiH2][C@H]1C  38.0

CC(C)C1B(O)CSC1=O  0.0
CC(C)C(=C=O)B(S)CO  38.1
CC(C)C1B(CO)SC1=O  39.6
CC(C)C1=C(O)SB1CO  61.2

C=C=C1NC(S)(C=C)NCS1  0.0
C=C=C(N/C(S)=C/C)SC=N  0.6
C=C=C1NC([S-])(C=C)[NH2+]CS1  16.0
C=C=C(S)NC(S)(C=C)N=C  17.4